Calculated relative energies of isomers, kJ/mol (gas phase, no zero-point energy; best shapes found)

C=C1N=C=C(F)N1  0
CN=C=NC#CF  17 ± 9
FC=C=NC1=NC1  43 ± 9
FC#C/N=C1/CN1  108 ± 9

CC(=O)C(C)Br  0
CC(=O)CCBr  1 ± 2
C/C(O)=C/CBr  37 ± 2
C/C(O)=C\CBr  43 ± 2
C=C(O)CCBr  48 ± 2
CC1(Br)CCO1  86 ± 2
C[C@@]1(O)C[C@H]1Br  99 ± 2

CCOC(=N)CCSC  0
CCOCC(=N)CSC  50 ± 3
CCOC(N)/C=C/SC  58 ± 3
CCO[C@@H]1N[C@@H]1CSC  123 ± 3

CC(C)=CBr  0
C=C(C)CBr  1 ± 1
CC1(Br)CC1  36 ± 1

C/C=C(/CC)OCC#N  0
C=C=NC(C)C(=O)CC  12 ± 3
C=C=NO/C(=C\C)CC  225 ± 3

C[C@@H](O)[C@H](O)CS  0
C[C@@H](O)C[C@H](O)S  2 ± 2
C[C@@H](O)[C@@H](S)CO  9 ± 2
C[C@H](S)[C@H](O)CO  10 ± 2